Addition, calculated (gas phase, electronic energies; relative to separate molecules; closed-shell steps only; ±3 kJ/mol)

barrier, reaction energy in kJ/mol
C/C=C(/F)S.ClC1C=CN1>>C[C@H](C(F)=S)[C@@H]1C[C@@H](Cl)N1  47  -191
O/C=C/P.O=C1CCC1O>>O=C[C@H](P)[C@@]1(O)CC[C@H]1O  74  -89
C=CSC(=O)Br.CBC#CF>>CB=C=C(F)CCSC(=O)Br  97  -150
C=C1CC1(C)F.N/C=C(\P)CO>>C[C@]1(F)C[C@H]1C[C@](P)(C=N)CO  121  -157
O/C=C/P.O=C1CCC1O>>O[C@H]1CC[C@@H]1O[C@H](O)C=P  123  -22
CC1(F)CP1O.CCC=C=N>>CC/C=C(\N)OP1CC1(C)F  140  -95
C/C=C\S[SiH3].C/N=C(\N)Cl>>C=N[C@](N)(Cl)[C@H](CC)S[SiH3]  174  -67
C=C1OC12CC2.CPC(N)S>>CP[C@H](N)S[C@@]1(C)OC12CC2  184  -146
C=CC(S)C=S.CC1(S)CO1>>C=C[C@H](S)CSS[C@@]1(C)CO1  187  -126
C=C1CC1(C)F.N/C=C(\P)CO>>C=C1C[C@]1(F)C[C@H](N)[C@@H](P)CO  337  -73